Substituent effects on [R]CC(F)OC(C)=O (loss of ketene), computed (gas phase, electronic energies; closed-shell steps only; lowest routes found; from a machine-learned potential, ±0.6 kcal/mol)

R = dimethylphosphino: CC(=O)OC(F)CP(C)C → C=C=O.CP(C)CC(O)F

barrier, kcal/mol
CC(=O)OC(F)CCl → C=C=O.OC(F)CCl: 69.3
CC(=O)OC(F)CN → C=C=O.NCC(O)F: 75.7
COCC(F)OC(C)=O → C=C=O.COCC(O)F: 77.4
CC(=O)OC(F)CP(C)C → C=C=O.CP(C)CC(O)F: 75.0
C=C(C)CC(F)OC(C)=O → C=C(C)CC(O)F.C=C=O: 77.1
CC(=O)OC(F)CC#N → C=C=O.N#CCC(O)F: 68.8